Calculated reactions (electronic energies, gas phase; relative to separate molecules; closed-shell steps only; machine-learned potential)

C1[C@@H]2OC[NH:3][C@H]12.ClN(Br)C[CH:2]=[O:1]>>ClN(Br)C[C@H:2]([OH:1])[N:3]1CO[C@H]2C[C@H]21
broken N3–H4; formed O1–H4, C2–N3
barrier 134 ± 4 kJ/mol, ΔE = -52 ± 4 kJ/mol

C/N=C(/F)C(=O)[C@@:1]12[CH2:2][C@@H:3]1[C:4]2=O>>C/N=C(/F)C(=O)[C:1]([CH:3]=[CH2:2])=[C:4]=O
broken C1–C2, C3–C4
barrier 148 ± 3 kJ/mol, ΔE = -127 ± 3 kJ/mol

C/N=C(/F)C(=[O:1])[C@:2]12C(=O)[C@H:4]1[CH2:3]2>>C/N=C(F)\C([OH:1])=[C:2]1/C(=O)[CH:4]=[CH:3]1
broken C2–C4, C3–H5; formed O1–H5
barrier 240 ± 9 kJ/mol, ΔE = -65 ± 3 kJ/mol

C/N=C(/F)C(=O)[C@@:1]12C(=O)[C@@H:3]1[CH2:2]2>>C/N=C(/F)C(=O)[CH:1]1C(=O)[CH:3]=[CH:2]1
broken C1–C3, C2–H4; formed C1–H4
barrier 255 ± 9 kJ/mol, ΔE = -88 ± 3 kJ/mol

O=C1[C@@H]2C[C@]12[C:3](/[C:2](F)=N\[CH3:1])=[O:4]>>O=C1[C@@H]2C[C@]12[C@H:3]1[C@:2](F)(N=[CH2:1])[O:4]1
broken C1–H5; formed C2–O4, C3–H5
barrier 287 ± 3 kJ/mol, ΔE = 81 ± 3 kJ/mol

CPN(C)[CH:2]=[O:3].ONSC(O)[NH2:1]>>CPN(C)[C@H:2]([NH:1][C@@H](O)SNO)[OH:3]
broken N1–H4; formed N1–C2, H4–O3
barrier 186 ± 4 kJ/mol, ΔE = 19 ± 4 kJ/mol